Loss of carbon monoxide, calculated barrier (gas phase, electronic energies; closed-shell steps only; from a machine-learned potential, ±0.7 kcal/mol)

barrier in kcal/mol
C=C1NC[C@@H](C)[C@@H](F)C1=O | C=C=NCC(C)CF.[C-]#[O+] | 97.8
O=C(Br)C(=O)CCO | O=C(Br)CCO.[C-]#[O+] | 31.9
C=C(O)CC(=O)Cl | C=C(O)CCl.[C-]#[O+] | 75.5
C=CC(N=C=O)OC(F)(F)F | C=CC(=N)OC(F)(F)F.[C-]#[O+] | 90.2
CCC(C(C)C)N1C[SiH2]C1=O | CCC(/N=C/[SiH3])C(C)C.[C-]#[O+] | 75.2
CSCC(=S)SC=O | CSCC(=S)S.[C-]#[O+] | 25.1